Lowest calculated barriers found (electronic energies, gas phase; products apart, ions in contact; closed-shell steps only; machine-learned potential)

Start: CC(Br)N1C=COC1
- CC(Br)N1C[C]OC1: ΔE = 158 ± 2 kJ/mol, Ea = 249 ± 2 kJ/mol
- C1=NCOC1.C=CBr: ΔE = 85 ± 2 kJ/mol, Ea = 257 ± 2 kJ/mol
- CC(Br)[N+]1=COC[CH-]1: ΔE = 161 ± 2 kJ/mol, Ea = 283 ± 3 kJ/mol
- C=C[NH+]1C=COC1.[Br-]: ΔE = 164 ± 2 kJ/mol, Ea = 317 ± 2 kJ/mol
- CC(Br)N1[CH-][O+]=CC1: ΔE = 185 ± 2 kJ/mol, Ea = 326 ± 2 kJ/mol

---

Start: P[C@H](S)C#CSS[C@H]1CN1
- C(#CC1[PH3]S1)SSC1CN1: ΔE = 120 ± 3 kJ/mol, Ea = 169 ± 3 kJ/mol
- PC(S)C=C=S.S=C1CN1: ΔE = 57 ± 3 kJ/mol, Ea = 177 ± 3 kJ/mol
- [CH2-]/[NH+]=C\SSC#CC(P)S: ΔE = 48 ± 3 kJ/mol, Ea = 179 ± 3 kJ/mol
- PC(S)C(=C=S)CNC=S: ΔE = -148 ± 3 kJ/mol, Ea = 199 ± 3 kJ/mol
- PC(S)C(=C=S)NCC=S: ΔE = -77 ± 3 kJ/mol, Ea = 225 ± 9 kJ/mol
- P=CC#CSSC1CN1.S: ΔE = 52 ± 3 kJ/mol, Ea = 250 ± 9 kJ/mol
- P[C@@H]1S/C1=C/SS[C@H]1CN1: ΔE = -55 ± 3 kJ/mol, Ea = 263 ± 3 kJ/mol